Computed barriers for different R in [R]C(C)=N with water (addition) (electronic energies, gas phase; relative to separate molecules; lowest routes found; from a machine-learned potential, ±0.5 kcal/mol)

R = cyclopropyl: CC(=N)C1CC1.O → CC(N)(O)C1CC1

| R | barrier (kcal/mol) | reaction energy (kcal/mol) |
|---|---|---|
| hydroxymethyl | 39.2 | -12.3 |
| cyclopropyl | 41.2 | -10.5 |
| propargyl | 41.6 | -13.9 |
| methoxy | 41.7 | -6.2 |
| methylthio | 42.9 | -7.3 |
| methylsulfinyl | 46.3 | -13.4 |